Isomers, calculated energies in kcal/mol (electronic energies, gas phase; best shapes found)

isomer,energy
COCC1=CC=CC1,0.0
COCC1C=CC=C1,1.2 ± 0.3
[CH2-][OH+]CC1C=CC=C1,84.8 ± 0.3

---

isomer,energy
CC1(C(=O)F)CSSC1,0.0
CC(=O)C1(F)CSSC1,11.9 ± 0.6
C=C(O)C1(F)CSSC1,22.7 ± 0.6
CC(=O)C(F)(C=S)CS,32.0 ± 0.7

---

isomer,energy
ClC[C@]12CNC[C@H](C1)C2,0.0
C=NCC1(CCl)CCC1,10.9 ± 0.6
C=NC[C@H]1C[C@H](CCl)C1,12.7 ± 0.6
C=CCNCC(=C)CCl,15.5 ± 0.6

---

isomer,energy
C[C@@H]1C=N[Si@H](C)NC1=O,0.0
CC/C=N\[SiH](C)N=C=O,3.0 ± 0.6
C[C@@H]1C=N[Si@H](C)N=C1O,10.8 ± 0.6
CC1=C(O)N[SiH](C)N=C1,12.8 ± 0.6
CC1CN=[Si](C)N=C1O,35.0 ± 0.6

---

isomer,energy
O=C1C[C@@H]2C=CC[C@@H]2N1,0.0
CC(=O)NC1=CC=CC1,12.4 ± 0.6
CC(=O)NC1C=CC=C1,18.0 ± 0.6
C/C(O)=N\C1C=CC=C1,32.3 ± 0.6
C=C(O)NC1C=CC=C1,44.1 ± 0.6
C[C@@]12N[C@@H]3[C@@H](C=C[C@@H]31)O2,51.8 ± 0.6

---

isomer,energy
O=C1CC=NC1Cl,0.0
ClC1=COCC=N1,18.4 ± 0.5
C=C/N=C(/Cl)C=O,21.2 ± 0.5
O=CC1(Cl)CC=N1,25.5 ± 0.5
C/C=N\C(Cl)=C=O,27.6 ± 0.5
C=C=N/C(Cl)=C\O,29.9 ± 0.5